Loss of acetylene: 6 computed examples (gas phase, electronic energies; products apart; closed-shell steps only)

(reaction energy, barrier; kcal/mol)
C=CC(C)(C)C(=C)/C=C/C>>C#C.C/C=C/C(C)=C(C)C  34.9 ± 0.4  67.5 ± 0.4
C=CC/C=C/CS(C)=O>>C#C.C=CCCS(C)=O  40.2 ± 0.6  73.0 ± 0.7
C=CCC(C)=O>>C#C.C=C(C)O  47.8 ± 0.2  73.3 ± 0.2
C=CCC(=O)CCC#N>>C#C.C=C(O)CCC#N  48.1 ± 0.6  73.7 ± 0.6
C=CCc1ccc(Cl)cc1>>C#C.C=C1C=CC(Cl)=CC1  69.5 ± 0.7  89.5 ± 0.7
C=CCC(F)(F)F>>C#C.CC(F)(F)F  36.0 ± 0.5  131.2 ± 0.5